Reactions found by calculation (gas phase, electronic energies; relative to separate molecules; closed-shell steps only; from a machine-learned potential, ±3 kJ/mol)

N1NC1[CH:2]=[CH2:1].N[C@H]1C[C@H]([SH:3])O1 → N[C@H]1C[C@H]([S:3][C@@H:2](C2NN2)[CH3:1])O1 (addition): broken S3-H4; formed C1-H4, C2-S3; activation energy 202 kJ/mol; energy change -97 kJ/mol